Easiest reactions found, calculated (electronic energies, gas phase; products apart; ±0.6 kcal/mol)

reaction, barrier, reaction energy (kcal/mol)
CCC(Br)CC(C)(N)N -> Br.CC/C=C/C(C)(N)N | 47.5 | 21.9
CCC(Br)CC(C)(N)N -> CCC(Br)CC(C)=N.N | 54.6 | 10.2
CCC(Br)CC(C)(N)N -> Br.CC/C=C\C(C)(N)N | 60.3 | 24.9
CCC(Br)CC(C)(N)N -> CC(Br)CCC(C)(N)N | 68.0 | -0.5
CCC(Br)CC(C)(N)N -> C=C(N)CC(Br)CC.N | 73.6 | 15.1
CCC(Br)CC(C)(N)N -> C.CCC(Br)CC(=N)N | 90.8 | 6.1